Computed activation energies (electronic energies, gas phase; relative to separate molecules; closed-shell steps only; ±0.7 kcal/mol)

reaction, barrier (kcal/mol)
CC(F)CS/N=C\CO>>CC(F)C=S.N=CCO  57.1
CC(F)CS/N=C\CO>>C=NSCC(C)F.C=O  95.8
C[C@@H]1O[Si@@H]1C.O[C@H]1C[C@H]1S>>CCO[Si@H](C)S[C@@H]1C[C@@H]1O  19.4
C[C@@H]1O[Si@@H]1C.O[C@H]1C[C@H]1S>>C[C@H](O)[Si@@H](C)S[C@@H]1C[C@@H]1O  26.1
C[C@@H]1O[Si@@H]1C.O[C@H]1C[C@H]1S>>C[C@H](C[C@@H](S)[C]O)[Si@@H](C)O  42.6
CCO/C(C)=C(/C)NN>>C=C.CC(=O)C(C)NN  43.9
CCO/C(C)=C(/C)NN>>C=C=C(C)NN.CCO  78.0
CCO/C(C)=C(/C)NN>>C.CCOC(C)=C=NN  108.2